Loss of hydrogen sulfide: 6 computed examples (gas phase, electronic energies; products apart; closed-shell steps only; ±0.6 kcal/mol)

(barrier, reaction energy; kcal/mol)
CC[SiH2]C(N)S>>CC/[SiH]=C\N.S  61.9  40.8
N=C(O)[C@@H](F)[C@H](O)S>>N=C(O)C(F)C=O.S  51.9  15.4
SCC1=CCC1>>C=C1C=CC1.S  66.5  21.3
C=C(C(C)C)[C@@](C)(S)[C@@H](C)O>>C=C(C(=C)C(C)O)C(C)C.S  59.2  19.4
C#CN(CCO)C(S)CC>>C#CN(/C=C/C)CCO.S  55.3  20.1
C/C=C/C(S)CCO>>C=C/C=C\CCO.S  70.2  20.1